Computed reactant, transition state and product (electronic energies, gas phase; machine-learned potential, ±0.8 kcal/mol)

COC(O)Cc1ccc(N)cc1 → CO.Nc1ccc(CC=O)cc1 (loss of methanol)

25
reactant, positions in Å
C 1.0 -1.5 0.8
O 1.8 -0.5 1.4
O 1.1 -2.8 1.5
C 2.4 -3.3 1.4
C -0.5 -1.2 0.8
C -0.8 0.1 0.0
C -0.9 1.3 0.7
C -1.2 2.5 -0.0
C -1.3 2.5 -1.4
N -1.6 3.6 -2.1
C -1.1 1.3 -2.1
C -0.9 0.1 -1.4
H 1.4 -1.6 -0.2
H 1.5 -0.4 2.3
H 2.7 -3.5 0.3
H 3.2 -2.7 1.8
H 2.4 -4.3 1.9
H -0.8 -1.1 1.8
H -1.0 -2.0 0.3
H -0.9 1.3 1.8
H -1.3 3.4 0.5
H -1.3 4.5 -1.6
H -1.3 3.6 -3.1
H -1.2 1.2 -3.1
H -0.8 -0.8 -1.9

25
transition state, 45.4 kcal/mol above the reactant
C 1.0 -1.1 1.1
O 1.5 -0.4 2.0
O 1.2 -2.6 1.9
C 2.3 -3.4 1.4
C -0.5 -1.1 0.7
C -0.8 0.2 -0.1
C -0.9 1.4 0.6
C -1.1 2.5 -0.1
C -1.2 2.5 -1.5
N -1.5 3.7 -2.3
C -1.1 1.3 -2.2
C -0.9 0.1 -1.4
H 1.6 -1.3 0.2
H 1.6 -1.6 2.5
H 1.9 -4.0 0.6
H 3.1 -2.8 1.1
H 2.6 -4.1 2.2
H -1.0 -1.1 1.7
H -0.8 -2.0 0.2
H -0.8 1.4 1.7
H -1.3 3.5 0.4
H -1.2 4.5 -1.8
H -1.2 3.7 -3.2
H -1.1 1.2 -3.3
H -0.7 -0.8 -2.0

25
product, +8.1 kcal/mol relative to the reactant
C 1.8 -0.7 0.4
O 2.2 -0.7 1.5
O 0.3 -2.2 3.1
C 1.0 -3.3 3.6
C 0.5 -1.1 -0.2
C -0.2 0.1 -0.8
C -0.6 1.1 0.0
C -1.2 2.3 -0.5
C -1.3 2.4 -1.9
N -1.9 3.5 -2.4
C -0.9 1.4 -2.7
C -0.3 0.2 -2.2
H 2.6 -0.4 -0.4
H 0.9 -1.6 2.7
H 0.3 -4.2 3.7
H 1.8 -3.6 2.9
H 1.4 -3.1 4.5
H -0.1 -1.5 0.7
H 0.6 -1.9 -0.9
H -0.5 1.0 1.1
H -1.5 3.1 0.1
H -1.8 4.4 -1.9
H -1.6 3.7 -3.4
H -1.0 1.5 -3.8
H 0.0 -0.6 -2.8

Changing bonds at start, saddle and product (Å; atoms numbered as listed): C1–O3 1.40, 1.67, 3.48; O2–H14 0.96, 1.33, 1.95; O3–H14 2.52, 1.16, 0.96